[1,3] shift of a group, calculated (electronic energies, gas phase; closed-shell steps only; machine-learned potential)

(reaction energy; kJ/mol)
O=CCC(C(=O)[O-])C(F)(F)F>>O=CCO/C([O-])=C/C(F)(F)F  +110 ± 3
O=C([O-])CCCc1ccccc1>>C=C([O-])OCCc1ccccc1  +150 ± 2
CC(C(=O)[O-])[Si](C)(C)C>>CO/C([O-])=C\[Si](C)(C)C  +114 ± 3
CC(CCO)C(=O)[O-]>>C/C=C(\[O-])OCCO  +180 ± 1
CC(C(=O)[O-])[Si](C)(C)C>>C/C=C(\[O-])O[Si](C)(C)C  +18 ± 3